Loss of methanethiol, calculated (gas phase, no zero-point energy; products apart; closed-shell steps only; machine-learned potential)

(barrier, reaction energy; kcal/mol)
CS[C@H](O)[C@H]1N=CN[C@@H]1C | CS.C[C@H]1NC=N[C@@H]1C=O | 52.0 ± 0.7 | 16.6 ± 0.7
CS[C@]1(C)CC[C@@H]2[C@@H](C)[C@@H]21 | CC1=CC[C@@H]2[C@@H](C)[C@H]12.CS | 72.5 ± 2.1 | 22.2 ± 0.7
CSCCCl | C=CCl.CS | 74.9 ± 0.5 | 24.8 ± 0.4
C/C=C(\SC)C(C)C | CC=C=C(C)C.CS | 80.2 ± 0.6 | 33.4 ± 0.6
C#CC(N)(CS)SC | C#CC(=N)CS.CS | 44.5 ± 0.6 | 16.4 ± 0.6
CSC(O)C(F)=S | CS.O=CC(F)=S | 49.5 ± 0.5 | 17.4 ± 0.5
CCC(=C=C(N)SC)PC | CCC(=C=C=N)PC.CS | 57.9 ± 2.1 | 27.4 ± 0.7
COCC(Cl)CSC | C=C(Cl)COC.CS | 78.7 ± 0.6 | 24.6 ± 0.6